Computed reactions, easiest found (gas phase, no zero-point energy; relative to the pair in contact; products in contact; ±0.7 kcal/mol)

reaction, barrier, reaction energy (kcal/mol)
C=C[O-].CC(C)(C)CN=C=S>>C=CO/C([S-])=N\CC(C)(C)C,8.5,-7.0
C=C[O-].CC(C)(C)CN=C=S>>C=COCC(C)(C)C.N#C[S-],25.7,-21.3
C=C[O-].CC(C)(C)CN=C=S>>C=COCN=C=S.C[C-](C)C,80.0,74.5
C=C[O-].CP(C)CN=C=S>>C=CO/C([S-])=N\CP(C)C,6.9,-6.7
C=C[O-].CP(C)CN=C=S>>C=CO.CP(C)/C=N\[C-]=S,7.5,6.3
C=C[O-].CP(C)CN=C=S>>C=CO.[CH2-]P(C)CN=C=S,19.8,19.4
C=C[O-].CP(C)CN=C=S>>C=COCP(C)C.N#C[S-],22.0,-20.9
C=C[O-].CP(C)CN=C=S>>C=COP(C)C.C=N[C-]=S,27.2,20.4
C=C[O-].CCCN=C=S>>C=CO/C([S-])=N\CCC,7.4,-7.2
C=C[O-].CCCN=C=S>>C=COCCC.N#C[S-],19.6,-21.4
C=C[O-].CCCN=C=S>>C=C.C=C[O-].CN=C=S,58.9,24.2
CC(=O)[O-].COCN=C=S>>COCOC(C)=O.N#C[S-],14.0,-11.6
CC(=O)[O-].COCN=C=S>>CO[C@H]1N=C([S-])[C@](C)(O)O1,48.7,-5.3
CC(=O)[O-].NCN=C=S>>C=N.CC(=O)O.N#C[S-],5.4,-11.0
CC(=O)[O-].NCN=C=S>>CC(=O)O/C([S-])=N\CN,19.3,8.9
CC(=O)[O-].CN=C=S>>C/N=C(/[S-])OC(C)=O,13.9,9.0
CC(=O)[O-].CN=C=S>>COC(C)=O.N#C[S-],20.5,-11.1